Lowest calculated barriers found (gas phase, electronic energies; ±0.6 kcal/mol)

reaction, reaction energy, barrier (kcal/mol)
C#C[C@@H]1[C@@H](C)[C@@]1(C)N>>C=C=CC(C)C(=C)N  -7.7  38.6
C#C[C@@H]1[C@@H](C)[C@@]1(C)N>>C=C=CC(C)(N)C=C  -3.0  62.5